Calculated reaction energies (gas phase, electronic energies; relative to separate molecules; products apart, ions in contact; closed-shell steps only; ±0.6 kcal/mol)

From Nc1c[nH]cc1F
- NC1=C(F)C=NC1: ΔE = +6.7 kcal/mol
- NC1=C(F)CN=C1: ΔE = +8.4 kcal/mol
- N=C1CNC=C1F: ΔE = +11.4 kcal/mol
- N=C=CN/C=C/F: ΔE = +45.7 kcal/mol

---

From C=C/N=N/C.O=C1CN=CN1
- C/N=N/CCOC1=NC=NC1: ΔE = -2.1 kcal/mol

---

From C/C(F)=C/[Si@H](C)[C@@](C)(N)Cl
- C/C(F)=C/[SiH](Cl)C(C)(C)N: ΔE = -22.8 kcal/mol
- C/C(F)=C/[Si](C)=C(\C)N.Cl: ΔE = +41.9 kcal/mol
- C=C(Cl)[SiH](C)/C=C(/C)F.N: ΔE = +19.5 kcal/mol

---

From CC(=O)O/C([O-])=C(/C)CC#N
- C=C(C)C(=O)OC(C)=O.[C-]#N: ΔE = +14.0 kcal/mol

---

From O=C1ONC2(CCO2)O1
- O=c1onc(CCO)o1: ΔE = -20.7 kcal/mol
- C=C.O=c1[nH]oc(=O)o1: ΔE = -1.5 kcal/mol
- O=C1CCOC(=O)NO1: ΔE = -13.8 kcal/mol

---

From C=C1[SiH2]CC1(C)Br
- Br.C=C1C[SiH2]C1=C: ΔE = +22.2 kcal/mol
- Br.C=C1[SiH2]C=C1C: ΔE = +15.5 kcal/mol
- C=C(C)C(=C)[SiH2]Br: ΔE = -31.8 kcal/mol